[1,3] shift of a group, calculated (gas phase, electronic energies; closed-shell steps only)

barrier, reaction energy in kcal/mol
C/C=C(\OC)C(Cl)CC | CC/C=C(/OC)C(C)Cl | 51.8 ± 0.6 | -1.6 ± 0.6
C[C@H](Cl)[C@@]1(C#N)C[C@@H]1F | C[C@H](Cl)C1=C=NC[C@@H]1F | 75.9 ± 2.1 | 57.1 ± 2.1
CC(F)(Br)C#CN | CC(F)=C=C(N)Br | 32.1 ± 0.5 | -3.0 ± 0.5
S=C=NC1C=C1S | S=C1C=C(S)C=N1 | 42.6 ± 2.1 | -31.2 ± 0.5
O=NC(=S)CO | C=C(N=O)SO | 63.5 ± 2.0 | 5.2 ± 2.0
CSC#C[Si](C)(N)F | CC(=C=S)[Si](C)(N)F | 63.3 ± 2.1 | -11.8 ± 0.6
C=NOC(=C)SCCl | C=C(CN=O)SCCl | 74.8 ± 2.1 | 7.0 ± 0.6
C=C=C(F)CS | FCC#CCS | 68.0 ± 0.4 | 0.9 ± 0.4
O=C(F)C1C=N1 | Fc1cnco1 | 55.5 ± 0.4 | -20.6 ± 0.4
C=CN(C=O)SN | NS/N=C/CC=O | 56.5 ± 0.5 | 9.9 ± 0.5